Isomers, calculated energies in kJ/mol (gas phase, electronic energies; best shapes found; from a machine-learned potential, ±1.8 kJ/mol)

CC(C#N)C=O < C/C(C#N)=C/O < C/C(C#N)=C\O < CO/C=C/C#N < CC(=C=N)C=O < CC=C=NC=O < N=C1CC1C=O < CC1(C=O)C=N1
0, 1, 9, 56, 70, 98, 150, 155